Easiest reactions found, calculated (electronic energies, gas phase; reactants and products apart)

Reactant: CC(=N)N=S.O=CCC(O)F
Product: C/C(N)=N/SOC(F)CC=O
Barrier: 8 ± 9 kJ/mol
Reaction energy: -129 ± 9 kJ/mol

Reactant: CC(=N)N=S.O=CCC(O)F
Product: CC(=N)/N=S1\OC1CC(O)F
Barrier: 29 ± 9 kJ/mol
Reaction energy: -15 ± 9 kJ/mol

Reactant: CC(=N)N=S.O=CCC(O)F
Product: C[C@](N)(N=S)O/C=C/[C@@H](O)F
Barrier: 120 ± 9 kJ/mol
Reaction energy: -9 ± 9 kJ/mol

Reactant: CC(=N)N=S.O=CCC(O)F
Product: C=C(N=S)N[C@H](O)C[C@@H](O)F
Barrier: 144 ± 9 kJ/mol
Reaction energy: -71 ± 9 kJ/mol

Reactant: FC(=S)N1COC1
Product: C=O.FC1=NCS1
Barrier: 183 ± 2 kJ/mol
Reaction energy: +54 ± 2 kJ/mol

Reactant: FC(=S)N1COC1
Product: C=NC(F)=S.C=O
Barrier: 203 ± 2 kJ/mol
Reaction energy: +55 ± 2 kJ/mol

Reactant: FC(=S)N1COC1
Product: FCOCN=C=S
Barrier: 318 ± 2 kJ/mol
Reaction energy: -81 ± 2 kJ/mol

Reactant: C[BH2-]/[NH+]=C(/C)S(C)(=O)=O
Product: CBN[C]C.C[SH](=O)=O
Barrier: 211 ± 3 kJ/mol
Reaction energy: +147 ± 3 kJ/mol

Reactant: C[BH2-]/[NH+]=C(/C)S(C)(=O)=O
Product: C=S(=O)(O)/C(C)=[NH+]\[BH2-]C
Barrier: 270 ± 3 kJ/mol
Reaction energy: +166 ± 3 kJ/mol

Reactant: C[BH2-]/[NH+]=C(/C)S(C)(=O)=O
Product: C[BH2-][NH+]=C=S(C)(=O)OC
Barrier: 413 ± 3 kJ/mol
Reaction energy: +258 ± 3 kJ/mol

Reactant: C#CON=C=NCS
Product: O=C=CN=C=NCS
Barrier: 31 ± 2 kJ/mol
Reaction energy: -318 ± 2 kJ/mol

Reactant: C=C(C#N)C1CN(C)N1
Product: CN1CC=C(C#N)CN1
Barrier: 180 ± 9 kJ/mol
Reaction energy: -103 ± 3 kJ/mol

Reactant: C=C(C#N)C1CN(C)N1
Product: C=C(C#N)[C-]1C[NH+](C)N1
Barrier: 301 ± 3 kJ/mol
Reaction energy: +226 ± 3 kJ/mol

Reactant: C=C(C#N)C1CN(C)N1
Product: C=NCC(N)C(=C)C#N
Barrier: 301 ± 3 kJ/mol
Reaction energy: -129 ± 3 kJ/mol

Reactant: C=C(C#N)C1CN(C)N1
Product: C=C=C=N.CN1C=CN1
Barrier: 341 ± 3 kJ/mol
Reaction energy: +279 ± 3 kJ/mol

Reactant: CC(=S)C1CP1.Cc1oo[nH]oc1S
Product: C=C(S[C@]1(S)ONOO[C@H]1C)[C@H]1CP1
Barrier: 162 ± 4 kJ/mol
Reaction energy: -69 ± 4 kJ/mol